Calculated relative energies of isomers, kcal/mol (electronic energies, gas phase; best shapes found; from a machine-learned potential, ±0.6 kcal/mol)

| isomer | energy |
|---|---|
| C=C=NCC(C)(C)C(C)O | 0 |
| [C-]#[N+]CC(C)(C)C(C)OC | 2 |
| C#CNCC(C)(C)C(C)O | 17 |

| isomer | energy |
|---|---|
| CN(C=O)C1(N)CC1 | 0 |
| C/N=C/C1(ON)CC1 | 57 |
| C=NC(ON)C1CC1 | 59 |
| C=NC1(CON)CC1 | 63 |
| CN1C(NO)C12CC2 | 77 |
| CN1C(ON)C12CC2 | 81 |
| CC/C([C]ON)=N\C | 92 |

| isomer | energy |
|---|---|
| CC[C@H]1CC[C@@]1(C)C#N | 0 |
| [C-]#[N+]CCC(C=C)CC | 24 |
| CCC1CCN=C=C1C | 39 |
| CC[C@H]1CCC2=N[C@@]21C | 40 |

| isomer | energy |
|---|---|
| CCCC(C=O)C(C)C | 0 |
| CC/C=C(\CO)C(C)C | 12 |
| CCCC1(C(C)C)CO1 | 19 |
| CC(C)C(CO)C1CC1 | 19 |

| isomer | energy |
|---|---|
| NC1=CC(=O)CCCC1 | 0 |
| CCCCC(=N)C=C=O | 20 |
| CCCC1C(=N)CC1=O | 25 |
| CCC/C=C(\N)C=C=O | 25 |
| C[C@H]1C[C@@H]1/C(N)=C\C=O | 26 |
| CCC/C=C(\[NH3+])C#C[O-] | 69 |

| isomer | energy |
|---|---|
| CCC(C#N)C(=O)F | 0 |
| N=C1CCC(F)C1=O | 16 |
| CCC(F)C(=O)C#N | 20 |
| CC/C(F)=C(\O)C#N | 25 |

| isomer | energy |
|---|---|
| C=CC(=N)CO | 0 |
| C=CC1(N)CO1 | 15 |
| OCC1=CCN1 | 23 |
| C/C=C1/NC1O | 26 |

| isomer | energy |
|---|---|
| O=C1CC=CC1O | 0 |
| O=CC1CC(=O)C1 | 9 |
| O=C1C=CC1CO | 22 |
| C=CC(O)C=C=O | 23 |
| O=C1C[C@H]2[C@H](O)[C@@H]12 | 28 |

| isomer | energy |
|---|---|
| C=CC(=C)C(O)C=C | 0 |
| O[C@H]1CC[C@H]2CC=C21 | 2 |
| C=CC(O)C1=CCC1 | 9 |
| C=CC1OC12CCC2 | 12 |

| isomer | energy |
|---|---|
| N/N=C/[SiH3] | 0 |
| N=NC[SiH3] | 4 |
| NNC=[SiH2] | 25 |